Calculated reactions, lowest barriers found (gas phase, no zero-point energy; relative to separate molecules; ±0.8 kcal/mol)

reaction, barrier, reaction energy (kcal/mol)
C=C1CCPO1.C[C@H]1N[C@@H]1P>>C[C@H]1N[C@@H]1P[C@@]1(C)CCPO1  40.5  -26.2
C=C1CCPO1.C[C@H]1N[C@@H]1P>>C[C@H]1N[C@@H]1P[C@]1(C)CCPO1  41.5  -24.7
C=C1CCPO1.C[C@H]1N[C@@H]1P>>C[C@@]1(C[C@@H]2CCPO2)N[C@@H]1P  97.6  -22.4